Calculated reactions, lowest barriers found (gas phase, no zero-point energy; products apart; closed-shell steps only; machine-learned potential)

COC(=O)NC(=S)NCN

| product | barrier (kcal/mol) | reaction energy (kcal/mol) |
|---|---|---|
| C=N.COC(=O)NC(=N)S | 40 ± 1 | 39 ± 1 |
| COC(=O)/N=C(/S)NCN | 46 ± 1 | 24 ± 1 |
| COC(=O)N/C(S)=N\CN | 49 ± 1 | 23 ± 1 |
| COC(=O)N/C([S-])=N\C[NH3+] | 54 ± 1 | 37 ± 1 |
| CO/C(O)=N\C(=S)NCN | 59 ± 1 | 27 ± 1 |
| COC(N)=O.NCN=C=S | 64 ± 1 | 22 ± 1 |


CC[C@H](C)[C@H](O)N(C)O

| product | barrier (kcal/mol) | reaction energy (kcal/mol) |
|---|---|---|
| C=N[C@@H](O)[C@@H](C)CC.O | 60 ± 1 | -20 ± 1 |


CCCC/C(C=N)=N\C

| product | barrier (kcal/mol) | reaction energy (kcal/mol) |
|---|---|---|
| CCCCC(=C=N)NC | 62 ± 1 | 18 ± 1 |
| C=NC(=C)C=N.CCC | 82 ± 1 | 24 ± 1 |
| C#N.CCCC/C=N\C | 102 ± 2 | 16 ± 1 |


COCNC(N)=S

| product | barrier (kcal/mol) | reaction energy (kcal/mol) |
|---|---|---|
| COCNC(=N)S | 39 ± 1 | 14 ± 1 |
| COC/N=C(\N)S | 40 ± 1 | 13 ± 1 |
| COC/N=C(/[NH3+])[S-] | 48 ± 1 | 30 ± 1 |
| COC[NH2+]C(=N)[S-] | 50 ± 1 | 28 ± 1 |
| C=NC(N)=S.CO | 50 ± 1 | 23 ± 1 |
| COCSC(=N)N | 61 ± 1 | 12 ± 1 |
| C=[NH+]C(N)([S-])OC | 73 ± 1 | 39 ± 1 |
| C=O.CNC(N)=S | 80 ± 1 | 13 ± 1 |
| CNC(=S)NCO | 84 ± 1 | -7 ± 1 |


C[C@]1(O)CC[C@H](O)O1

| product | barrier (kcal/mol) | reaction energy (kcal/mol) |
|---|---|---|
| CC(=O)CCC(O)O | 42 ± 1 | 2 ± 1 |
| CC(O)(O)CCC=O | 44 ± 1 | 5 ± 1 |
| C=C(O)CCC(O)O | 65 ± 1 | 16 ± 1 |
| C=C1CCC(O)O1.O | 65 ± 1 | 20 ± 1 |
| CC1(O)CC=CO1.O | 67 ± 1 | 20 ± 1 |


C=CCO/C=C/N=C

| product | barrier (kcal/mol) | reaction energy (kcal/mol) |
|---|---|---|
| C=CCC(C=O)N=C | 30 ± 1 | -15 ± 1 |